Easiest reactions found, calculated (electronic energies, gas phase; relative to separate molecules; products apart, ions in contact; closed-shell steps only; from a machine-learned potential)

# CC(=C=O)c1cccs1.CC(=O)O
- CC(=O)O/C(O)=C(/C)c1cccs1: energy change -12 ± 1 kcal/mol, barrier 9 ± 1 kcal/mol
- CC1=C2SC=C[C@H]2[C@@](C)(O)OC1=O: energy change -16 ± 1 kcal/mol, barrier 27 ± 1 kcal/mol
- C=C(O)OC(=O)C(C)c1cccs1: energy change -3 ± 1 kcal/mol, barrier 44 ± 1 kcal/mol
- CC1=C2SC=C[C@H]2O[C@](C)(O)C1=O: energy change 2 ± 1 kcal/mol, barrier 48 ± 1 kcal/mol
- C=C(C(=O)OC(C)O)c1cccs1: energy change -12 ± 1 kcal/mol, barrier 49 ± 1 kcal/mol
- C/C(C=O)=C1/C=CC=[S+]1.C=C([O-])O: energy change 41 ± 2 kcal/mol, barrier 54 ± 2 kcal/mol
- C/C(C(=O)CC(=O)O)=C1/CC=CS1: energy change -11 ± 1 kcal/mol, barrier 54 ± 1 kcal/mol
- C=C(O)O[C@H]1C=CS[C@@H]1C(C)=C=O: energy change 34 ± 1 kcal/mol, barrier 60 ± 1 kcal/mol


# CC1(O)NN=CCS1
- CC(=O)N/N=C\CS: energy change -4 ± 1 kcal/mol, barrier 36 ± 1 kcal/mol
- C/C(O)=N/N=C\CS: energy change -3 ± 1 kcal/mol, barrier 38 ± 1 kcal/mol
- CC(=O)SC/C=N\N: energy change -4 ± 1 kcal/mol, barrier 39 ± 1 kcal/mol
- CC1=NN=CCS1.O: energy change 8 ± 1 kcal/mol, barrier 53 ± 1 kcal/mol
- C.OC1=NN=CCS1: energy change 10 ± 1 kcal/mol, barrier 100 ± 1 kcal/mol


# BrC1CCOC12CC2
- Br.C1=CC2(CC2)OC1: energy change 20 ± 1 kcal/mol, barrier 49 ± 1 kcal/mol
- BrC[C@]12C[C@H]1CCO2: energy change -1 ± 1 kcal/mol, barrier 72 ± 1 kcal/mol
- C1=CC2(CC2)[OH+]C1.[Br-]: energy change 64 ± 1 kcal/mol, barrier 79 ± 1 kcal/mol
- CCC1=C(Br)CCO1: energy change -12 ± 1 kcal/mol, barrier 79 ± 1 kcal/mol
- OCCC(Br)C1=CC1: energy change 34 ± 1 kcal/mol, barrier 82 ± 1 kcal/mol
- C=CC(Br)C1(O)CC1: energy change 8 ± 1 kcal/mol, barrier 84 ± 1 kcal/mol
- CC[C@]12OC[C@H]1[C@@H]2Br: energy change 23 ± 1 kcal/mol, barrier 85 ± 1 kcal/mol


# BN[C@H](C)[C@@H](P)CN
- BNC(C)C(=C)P.N: energy change 15 ± 1 kcal/mol, barrier 66 ± 1 kcal/mol
- BNC(C)/C=C\N.P: energy change 21 ± 1 kcal/mol, barrier 72 ± 1 kcal/mol


# O=C(F)C(=O)Cc1ccccc1
- O=C(F)C(=O)/C=C1\C=CC=CC1: energy change 27 ± 1 kcal/mol, barrier 87 ± 1 kcal/mol
- O=C(F)C(=O)/C=C1/C=CC=CC1: energy change 24 ± 1 kcal/mol, barrier 87 ± 1 kcal/mol


# O=CC(=O)c1ccc(F)cc1
- O[C]c1ccc(F)cc1.[C-]#[O+]: energy change 58 ± 1 kcal/mol, barrier 60 ± 1 kcal/mol


# C=CC(=C)OC.CC=C=O
- C=C(OC)[C@H]1CC(=O)[C@@H]1C: energy change -27 ± 1 kcal/mol, barrier 23 ± 1 kcal/mol
- C=CC(=O)C(C)(C=C)OC: energy change -20 ± 1 kcal/mol, barrier 46 ± 1 kcal/mol
- C=CC(COC#CC)OC: energy change 23 ± 1 kcal/mol, barrier 61 ± 1 kcal/mol


# N=C1CP1.NC(=C=S)CCl
- N/C(CCl)=C([S-])/[NH+]=C1/CP1: energy change -14 ± 2 kcal/mol, barrier 6 ± 1 kcal/mol
- N=C(CCl)C(=S)C1(N)CP1: energy change -44 ± 1 kcal/mol, barrier 17 ± 2 kcal/mol
- N=C1C[P-]1.[NH2+]=C(C=S)CCl: energy change -1 ± 2 kcal/mol, barrier 17 ± 2 kcal/mol
- N=C1CP1C(N)(C=S)CCl: energy change -23 ± 1 kcal/mol, barrier 25 ± 2 kcal/mol
- N=C1CPC(=S)C1(N)CCl: energy change -61 ± 1 kcal/mol, barrier 39 ± 2 kcal/mol


# COc1ccc(CC=C=O)cc1
- C=C=C=O.COc1ccccc1: energy change 41 ± 1 kcal/mol, barrier 87 ± 2 kcal/mol


# C=CC/N=C/C.CC(O)(S)CO
- C/C=N/CCCSC(C)(O)CO: energy change -22 ± 1 kcal/mol, barrier 55 ± 1 kcal/mol


# C=C(O)C(=O)CC
- CCC1(O)CC1=O: energy change 35 ± 1 kcal/mol, barrier 43 ± 1 kcal/mol
- CCC1=C(O)CO1: energy change 39 ± 1 kcal/mol, barrier 67 ± 1 kcal/mol
- CCC(=O)C(C)=O: energy change -4 ± 1 kcal/mol, barrier 67 ± 1 kcal/mol
- CC1(O)CCC1=O: energy change 10 ± 1 kcal/mol, barrier 68 ± 2 kcal/mol
- C=C(O)/C(O)=C/C: energy change 14 ± 1 kcal/mol, barrier 79 ± 1 kcal/mol
- C=C=O.CCC=O: energy change 26 ± 1 kcal/mol, barrier 107 ± 1 kcal/mol


# CC(=O)CCC=C=O.O
- CC(=O)CCC=C(O)O: energy change -16 ± 1 kcal/mol, barrier 35 ± 1 kcal/mol
- CC(O)(O)CCC=C=O: energy change -8 ± 1 kcal/mol, barrier 39 ± 1 kcal/mol
- CC(=O)CCCC(=O)O: energy change -39 ± 1 kcal/mol, barrier 42 ± 1 kcal/mol
- CC(=O)CCCO.[C-]#[O+]: energy change -12 ± 1 kcal/mol, barrier 65 ± 1 kcal/mol